Isomers, calculated energies in kcal/mol (gas phase, electronic energies; best shapes found)

C#CCC(=S)NC(C)=O  0
C#CC/C(S)=N\C(C)=O  11 ± 1
CC(=O)NC1C=C=CS1  33 ± 2

---

C=C(C(N)=O)C(N)=O  0
C=C(C(=N)O)C(N)=O  14 ± 1
NCC(=C=O)C(N)=O  23 ± 1
CC1(C(N)=O)NC1=O  33 ± 1
NC(=O)C1=C(N)OC1  33 ± 1
C=C1C(=O)NC1(N)O  34 ± 1

---

[O-][N+]([O-])=CC=[SH+]  0
O=NCC=S=O  2 ± 1
O=[N+]([O-])CC=S  3 ± 1
O=NOCC=S  4 ± 1
C=CSON=O  11 ± 1
C=[N+]([O-])OC=S  17 ± 1
[O-][N+]1=CC(S)O1  22 ± 1

---

CC1(O)CC=CS1  0
CC(=O)CCC=S  6 ± 1
CC1=CCC(S)O1  7 ± 1
CC(=O)C/C=C/S  9 ± 1
C=C1CCC(S)O1  10 ± 1
C/C(O)=C\CC=S  18 ± 1
C=C(O)CCC=S  19 ± 1

---

CSC(=O)CC(F)F  0
COC(=S)CC(F)F  14 ± 1
CO/C(S)=C/C(F)F  30 ± 1
CO/C(S)=C\C(F)F  32 ± 1

---

CC1(C)CS1  0
CCC(C)=S  0
C/C=C(/C)S  2 ± 1
C/C=C(\C)S  4 ± 1
C=C(S)CC  5 ± 1
CC1(S)CC1  12 ± 1